Calculated reactions, lowest barriers found (electronic energies, gas phase; products in contact; closed-shell steps only)

Reactions of COC[NH+]1CC1CC(C)=O
→ C/[O+]=C(\C)CC1CN1.C=O: ΔE 37.4 ± 0.7 kcal/mol; Ea = 88.5 ± 0.8 kcal/mol
→ C.CC(=O)CC1C[NH+]1C=O: ΔE 13.6 ± 0.7 kcal/mol; Ea = 106.9 ± 2.1 kcal/mol

---

Reactions of COc1ccc(CSC(C)=O)cc1
→ C=C1C=CC(OC)=CC1OC(C)=S: ΔE 39.9 ± 0.9 kcal/mol; Ea = 56.8 ± 0.9 kcal/mol